Isomers, calculated energies in kcal/mol (gas phase, no zero-point energy; best shapes found; from a machine-learned potential, ±0.8 kcal/mol)

| isomer | energy |
|---|---|
| C/N=C(\CCl)C(=O)CCC=N | 0 |
| C=NC(CCl)C(=O)CCC=N | 3 |
| CN1NC=CCC(=O)C1CCl | 16 |
| CN1N=C[C@@H]2C[C@]2(O)[C@H]1CCl | 22 |
| C[NH+]1NC=CC=C([O-])C1CCl | 51 |

---

| isomer | energy |
|---|---|
| C=C(C)/C(N)=C\C#CC | 0 |
| C=C(C)[C@@H]1N[C@@H]1C#CC | 20 |
| C=C(C)[CH-]/[NH+]=C\C#CC | 26 |

---

| isomer | energy |
|---|---|
| O=C(/C=C(\[O-])CCF)CC(F)(F)F | 0 |
| O=C(CCF)C/C([O-])=C\C(F)(F)F | 12 |
| O=C(C/C([O-])=C/CF)CC(F)(F)F | 15 |
| C=C([O-])C(CF)C(=O)CC(F)(F)F | 23 |
| O=C(CC(F)(F)F)C(F)C1([O-])CC1 | 45 |
| O=C(C[CH-]F)CC(=O)CC(F)(F)F | 56 |

---

| isomer | energy |
|---|---|
| CCC(=N)CF | 0 |
| C/C=N/CCF | 4 |
| C=CC(N)CF | 7 |
| C[C@@H](F)[C@@H]1CN1 | 14 |
| C[C@@H]1N[C@H]1CF | 16 |
| C[CH-]/[NH+]=C/CF | 38 |
| C[C-]1[NH2+]C1CF | 67 |